[4+2] cycloaddition: 10 computed examples (gas phase, no zero-point energy; relative to separate molecules)

barrier in eV
NC#C/N=C\O.S=C1CC(=S)N2N=C1O2 | NC1=C=N[C@@H](O)[C@@]2(CC(=S)C3=NN2O3)S1 | 0.59 ± 0.05
C1=CCC=C1.C=C/C=C/N(C)C | CN(C)/C=C/[C@@H]1C[C@@H]2C=C[C@H]1C2 | 0.80 ± 0.04
C/C=C/C=O.C=C/C=C/OC | C/C=C/[C@@H]1CC=C[C@H](OC)O1 | 0.96 ± 0.02
C=C/C=C/CCO.C=CC=C | C=C[C@@H]1CCC=C[C@@H]1CCO | 1.01 ± 0.02
C=C/C=C\OC.C=CC=C | CO/C=C\C1CC=CCC1 | 1.07 ± 0.02
C#N.C=C/C=C/CN | NCC1C=CCC=N1 | 1.10 ± 0.02
C#N.C=C/C=C/c1ccc(OC)cc1 | COc1ccc(C2C=CCC=N2)cc1 | 1.17 ± 0.04
C/C=C/[Si](C)(C)C.c1cc[nH]c1 | C[C@@H]1[C@@H]([Si](C)(C)C)[C@@H]2C=C[C@H]1N2 | 1.27 ± 0.04
C=C/C=C/OC(F)(F)F.c1ccncc1 | FC(F)(F)O[C@@H]1C=CC[C@H]2C=NC=C[C@H]21 | 1.62 ± 0.05
C#CC(=C)C.Nc1ccccc1 | C#C[C@@]1(C)C[C@]2(N)C=C[C@H]1C=C2 | 1.64 ± 0.04